Calculated reactions, lowest barriers found (gas phase, electronic energies; reactants and products apart; closed-shell steps only; from a machine-learned potential)

C=C[C@@H]1[C@@H](F)C(=C)[C@@H]1Cl

| product | barrier (kcal/mol) | reaction energy (kcal/mol) | kind |
|---|---|---|---|
| FC1C=CCC/C1=C\Cl | 35.8 ± 2.1 | -27.4 ± 0.6 | [3,3] sigmatropic shift |

CC1CC(F)=CC1=O

| product | barrier (kcal/mol) | reaction energy (kcal/mol) | kind |
|---|---|---|---|
| C=C(F)[C@@H]1C(=O)[C@@H]1C | 73.1 ± 2.1 | 46.7 ± 0.6 | [1,3] shift of a group |
| CC1CC(F)=C=C1O | 75.6 ± 0.6 | 54.2 ± 0.6 | [1,3] hydrogen shift |
| CC1=C(O)C=C(F)C1 | 78.0 ± 0.6 | 15.7 ± 0.6 | [1,3] hydrogen shift |
| C=CCC(F)C=C=O | 83.5 ± 2.1 | 29.6 ± 0.6 |  |
| CC/C=C(/F)C=C=O | 97.2 ± 0.6 | 26.3 ± 0.6 |  |
| CC1C=C(F)C=C1O | 101.6 ± 0.6 | 16.0 ± 0.6 | [1,5] hydrogen shift |

N=CC#COPS

| product | barrier (kcal/mol) | reaction energy (kcal/mol) | kind |
|---|---|---|---|
| N=CC=C=O.P=S | 18.7 ± 0.5 | -5.3 ± 0.5 |  |
| N=CC(=C=O)PS | 31.6 ± 0.5 | -32.9 ± 0.5 | [1,3] shift of a group |
| C#COPS.C#N | 92.6 ± 0.5 | 11.2 ± 0.5 | loss of hydrogen cyanide |

C[C@@H]1C[C@@H](C)[C@H](N=C=O)C1

| product | barrier (kcal/mol) | reaction energy (kcal/mol) | kind |
|---|---|---|---|
| C[C@H]1C=C[C@H](C)C1.N#CO | 59.2 ± 0.7 | 42.4 ± 0.7 |  |
| C[C@H]1C=C[C@H](C)C1.N=C=O | 65.4 ± 0.7 | 17.8 ± 0.7 | loss of isocyanic acid |
| C=CCC(C)C/C=N/C=O | 71.1 ± 0.7 | 34.3 ± 0.7 |  |
| C=CC[C@@H](C)[C@@H](C)N=C=O | 92.6 ± 2.1 | 17.6 ± 0.7 |  |
| C[C@@H]1[C@H]2C(=O)N[C@@H]1C[C@@H]2C | 102.1 ± 0.7 | -5.1 ± 0.7 |  |

C/C=C/C(=O)CCCl

| product | barrier (kcal/mol) | reaction energy (kcal/mol) | kind |
|---|---|---|---|
| CC1C=C(CCCl)O1 | 51.5 ± 0.6 | 25.6 ± 0.6 | ring closure (ring of 4) |
| C=CC(=O)/C=C/C.Cl | 60.3 ± 0.6 | 19.1 ± 0.6 | loss of hydrogen chloride |
| C/C=C/C(O)=C/CCl | 65.0 ± 0.6 | 10.1 ± 0.6 | [1,3] hydrogen shift |
| C=C/C=C(\O)CCCl | 68.0 ± 0.6 | 10.3 ± 0.6 | [1,5] hydrogen shift |
| C[C@@H]1[C@H]2CC(=O)[C@@H]12.Cl | 69.7 ± 0.6 | 29.2 ± 0.6 | loss of hydrogen chloride |
| C=CCl.CCC=C=O | 70.3 ± 0.6 | 34.4 ± 0.6 |  |
| CC=C=C(O)CCCl | 72.0 ± 0.6 | 26.6 ± 0.6 | [1,3] hydrogen shift |
| C[C@@H]1CC(=O)[C@H]1CCl | 80.5 ± 0.6 | 4.5 ± 0.6 |  |
| C=C/C=C(/O)CCCl | 88.3 ± 0.6 | 10.8 ± 0.6 | [1,5] hydrogen shift |

CC[C@@]1(N)CC[C@@H](C)C1

| product | barrier (kcal/mol) | reaction energy (kcal/mol) | kind |
|---|---|---|---|
| CCC1=CCC(C)C1.N | 71.7 ± 0.6 | 12.9 ± 0.6 | loss of ammonia |
| CCC1=CC(C)CC1.N | 71.8 ± 0.6 | 12.8 ± 0.6 | loss of ammonia |
| C/C=C(\N)CCC(C)C | 99.3 ± 0.7 | 10.5 ± 0.6 |  |
| CC.CC1CCC(=N)C1 | 102.1 ± 0.6 | 14.6 ± 0.6 | loss of ethane |

OC#CC1(Br)CCCCC1

| product | barrier (kcal/mol) | reaction energy (kcal/mol) | kind |
|---|---|---|---|
| OC(Br)=C=C1CCCCC1 | 34.0 ± 0.8 | -5.9 ± 0.7 | [1,3] shift of a group |
| O=C=CC1(Br)CCCCC1 | 61.2 ± 0.7 | -31.9 ± 0.7 |  |
| OC#CC1(CBr)CCCC1 | 63.7 ± 0.8 | 5.7 ± 0.7 |  |

C/N=C(\C)SC.CC1C=CC1=S

| product | barrier (kcal/mol) | reaction energy (kcal/mol) | kind |
|---|---|---|---|
| C=N[C@@](C)(SC)S[C@H]1C=C[C@@H]1C | 28.4 ± 0.8 | -6.2 ± 0.8 | addition |
| C=N[C@@](C)(SC)[C@]1(S)C=C[C@H]1C | 32.2 ± 0.9 | -6.8 ± 0.8 | addition |
| C/N=C(\C)SCC/C=C1/SC1C | 72.5 ± 0.8 | -21.6 ± 0.8 |  |